Computed reactions, easiest found (gas phase, no zero-point energy; closed-shell steps only; ±0.6 kcal/mol)

Reactant: N[Si@@H]1CCC[C@@]1(P)CO
Product: N[SiH2]CCCC(=P)CO
Barrier: 55.5 kcal/mol
Reaction energy: 23.8 kcal/mol

Reactant: N[Si@@H]1CCC[C@@]1(P)CO
Product: N=[SiH]CCCC(P)CO
Barrier: 83.1 kcal/mol
Reaction energy: 45.0 kcal/mol

Reactant: N[Si@@H]1CCC[C@@]1(P)CO
Product: N/[SiH]=C\CCC(P)CO
Barrier: 95.1 kcal/mol
Reaction energy: 45.9 kcal/mol